Computed activation energies (gas phase, electronic energies; relative to separate molecules; machine-learned potential)

{"reactant": "CC/C=C(/C)Br.CPC(C)O", "reactions_kj_mol": [{"product": "Br.C/C=C/CC.CPC(C)=O", "barrier": 217, "error": 4, "type": "loss of hydrogen bromide"}, {"product": "CC[C@@H](O[C@@H](C)PC)[C@H](C)Br", "barrier": 230, "error": 3, "type": "addition"}]}

{"reactant": "C[C@@H]1P[C@@]1(C)O.NC1=[BH-]C=[NH+]1", "reactions_kj_mol": [{"product": "CC1PC2[NH+]=C(N)[BH-]2C1(C)O", "barrier": 187, "error": 9}]}

{"reactant": "C[BH2-][S+]1CC1CCl", "reactions_kj_mol": [{"product": "C=CCCl.CBS", "barrier": 118, "error": 2}, {"product": "CBSCCCCl", "barrier": 172, "error": 2}, {"product": "B[C@@H](Cl)[C@@H]1CS1.C", "barrier": 202, "error": 2, "type": "loss of methane"}, {"product": "BSCC(C)CCl", "barrier": 249, "error": 2}, {"product": "C=C[S+]([BH2-]C)CCl", "barrier": 341, "error": 9}]}